Lowest calculated barriers found (gas phase, no zero-point energy; products apart; ±0.6 kcal/mol)

Reactant: CSC[C@](C)(O)[C@H](C)Br
Product: Br.C=CC(C)(O)CSC
Reaction energy: 24 kcal/mol
Barrier: 55 kcal/mol

Reactant: CSC[C@](C)(O)[C@H](C)Br
Product: CS/C=C(\C)C(C)Br.O
Reaction energy: 13 kcal/mol
Barrier: 71 kcal/mol

Reactant: CSC[C@](C)(O)[C@H](C)Br
Product: C=C(CSC)C(C)Br.O
Reaction energy: 17 kcal/mol
Barrier: 72 kcal/mol

Reactant: CSC[C@](C)(O)[C@H](C)Br
Product: CSC/C(C)=C(\C)Br.O
Reaction energy: 15 kcal/mol
Barrier: 74 kcal/mol

Reactant: CSC[C@](C)(O)[C@H](C)Br
Product: CCBr.CSCC(C)=O
Reaction energy: 12 kcal/mol
Barrier: 88 kcal/mol

Reactant: CSC[C@](C)(O)[C@H](C)Br
Product: CC(=O)C(C)Br.CSC
Reaction energy: 13 kcal/mol
Barrier: 88 kcal/mol